Computed reactant, transition state and product (gas phase, electronic energies; ±0.6 kcal/mol)

CC(=N)C1=CCC1O → C=C/C(=C/O)C(C)=N (ring opening)

Reactant (Å):
C 1.10 1.36 1.51
C 0.65 1.32 0.08
N 0.75 2.37 -0.65
C 0.08 0.05 -0.39
C -0.08 -0.53 -1.59
C -0.75 -1.77 -1.05
C -0.49 -1.15 0.36
O -1.58 -0.94 1.22
H 1.92 0.65 1.66
H 0.29 1.06 2.17
H 1.44 2.36 1.76
H 0.38 2.18 -1.58
H 0.23 -0.26 -2.59
H -0.27 -2.73 -1.25
H -1.82 -1.85 -1.28
H 0.25 -1.70 0.94
H -2.24 -0.43 0.75

Transition state (Å), 26.4 kcal/mol above it:
C 0.87 1.57 1.48
C 0.45 1.29 0.07
N 0.47 2.25 -0.79
C 0.11 -0.09 -0.30
C 0.15 -0.71 -1.53
C -0.72 -1.82 -1.43
C -0.35 -1.16 0.54
O -1.22 -0.99 1.58
H 1.78 1.01 1.72
H 0.11 1.24 2.19
H 1.05 2.63 1.61
H 0.15 1.90 -1.69
H 0.83 -0.50 -2.35
H -0.54 -2.76 -1.94
H -1.76 -1.64 -1.19
H 0.26 -2.03 0.70
H -1.76 -0.21 1.41

Product (Å), at -8.7 kcal/mol:
C 0.43 1.79 1.37
C 0.19 1.16 0.03
N 0.14 1.95 -0.98
C 0.06 -0.31 -0.09
C 0.22 -0.89 -1.44
C -0.57 -1.83 -1.97
C -0.18 -1.17 0.92
O -0.43 -0.91 2.23
H 1.19 1.26 1.95
H -0.49 1.84 1.96
H 0.76 2.82 1.21
H -0.05 1.43 -1.83
H 1.06 -0.52 -2.02
H -0.36 -2.24 -2.94
H -1.44 -2.19 -1.44
H -0.20 -2.23 0.73
H -0.44 0.03 2.38

Changing bonds at start, saddle and product (Å; atoms numbered as listed): C6-C7 1.56, 2.11, 2.99